Easiest computed reactions found for CC#CCOC(=O)OC, by partner (electronic energies, gas phase; reactants and products apart; closed-shell steps only)

| partner | products | barrier (kcal/mol) | reaction energy (kcal/mol) |
|---|---|---|---|
| methyl azide | CC#CCOC1(OC)ON=NN1C | 36.8 ± 0.9 | 20.1 ± 0.9 |
| hydrogen cyanide | C=C=C(COC(=O)OC)N=C | 44.4 ± 0.8 | -1.4 ± 0.8 |
| dimethylamine | CC#CCOC(=O)CNC.CO | 85.0 ± 0.8 | 4.1 ± 0.8 |
| boron trifluoride | CC#CCOB(F)F.COC(=O)F | 38.0 ± 0.9 | 21.3 ± 0.9 |
| phosphine | COC(=O)OC/C=C(\C)P | 50.6 ± 2.1 | -36.4 ± 0.7 |
| methyl vinyl ether | COC(=O)OC=C=C(C)C(C)OC | 36.5 ± 0.5 | -20.9 ± 0.5 |
| vinyl alcohol | COC(=O)OC=C=C(C)C(C)O | 39.2 ± 0.5 | -21.5 ± 0.5 |
| formaldehyde oxide | COC(=O)OCC1=C(C)OOC1 | -0.1 ± 0.5 | -82.3 ± 0.5 |